Computed reactions, easiest found (gas phase, electronic energies; reactants and products apart; closed-shell steps only; ±0.04 eV)

CNCC(N)=S.N=C(Cl)C1CN1

| product | reaction energy (eV) | barrier (eV) | kind |
|---|---|---|---|
| CNCC(=N)S[C@@](N)(Cl)[C@@H]1CN1 | -0.08 | 0.98 | addition |
| CNCC(=N)S[C@@](N)(Cl)[C@H]1CN1 | 0.05 | 1.18 | addition |
| CNC[C-](N)[SH+]N1CC1C(=N)Cl | 2.49 | 3.06 | addition |

CCC(CN)c1ccc(F)cc1

| product | reaction energy (eV) | barrier (eV) | kind |
|---|---|---|---|
| C=C(CC)c1ccc(F)cc1.N | 0.50 | 3.09 | loss of ammonia |
| CC[C@@H]1CN[C@]2(F)C=CC1=CC2 | 2.26 | 4.79 |  |

CC(C)CCCN

| product | reaction energy (eV) | barrier (eV) | kind |
|---|---|---|---|
| C=CCC(C)C.N | 0.59 | 3.20 | loss of ammonia |
| C=N.CCC(C)C | 0.91 | 4.58 |  |